[R][SiH2]Cl with hydroxylamine: calculated barriers against R (electronic energies, gas phase; reactants and products apart; lowest routes found)

R = amino: NO.N[SiH2]Cl → NO[SiH](N)Cl.[H][H]

| R | barrier (kcal/mol) | reaction energy (kcal/mol) |
|---|---|---|
| benzyl | 23.1 ± 0.8 | -19.9 ± 0.8 |
| 4-(trifluoromethyl)phenyl | 24.4 ± 1.0 | -20.4 ± 1.0 |
| methylthio | 26.2 ± 0.4 | -19.5 ± 0.4 |
| amino | 32.4 ± 0.3 | -20.6 ± 0.3 |
| bromo | 32.8 ± 0.4 | -20.3 ± 0.4 |
| 2-hydroxyethyl | 32.8 ± 0.5 | -20.3 ± 0.5 |
| 2-oxopropyl | 33.0 ± 0.6 | -22.6 ± 0.6 |
| hydroxymethyl | 37.7 ± 0.4 | -20.4 ± 0.4 |
| dimethylphosphino | 38.5 ± 0.5 | -18.4 ± 0.5 |